Lowest calculated barriers found (electronic energies, gas phase; products apart; machine-learned potential)

**S[SiH2]Cl**
- Cl.[SiH2]=S: barrier 49.6 ± 0.2 kcal/mol; ΔE +50.8 ± 0.2 kcal/mol
- S=[SiH]Cl.[H][H]: barrier 51.7 ± 0.2 kcal/mol; ΔE +29.3 ± 0.2 kcal/mol
- [SiH3]SCl: barrier 91.3 ± 0.3 kcal/mol; ΔE +45.3 ± 0.2 kcal/mol


**C=CC1C=C(C#CC)N1O[SiH3]**
- C=C/C=C/C(C#CC)=N/O[SiH3]: barrier 16.1 ± 0.8 kcal/mol; ΔE -27.1 ± 0.8 kcal/mol
- C=CC1CC(C#CC)=N1.O=[SiH2]: barrier 38.3 ± 0.8 kcal/mol; ΔE -12.1 ± 0.8 kcal/mol


**CB1CCC2=C1CC2**
- C=C1CCB(C)C1=C: barrier 34.5 ± 0.6 kcal/mol; ΔE -11.3 ± 0.6 kcal/mol
- C=CC1=C(BC)CC1: barrier 75.2 ± 0.6 kcal/mol; ΔE +14.8 ± 0.6 kcal/mol


**CC(O[N+](=O)[O-])S(C)=O**
- CC=O.CSO[N+](=O)[O-]: barrier 25.6 ± 0.7 kcal/mol; ΔE +6.4 ± 0.7 kcal/mol
- CC=O.CS(=O)[N+](=O)[O-]: barrier 27.8 ± 2.1 kcal/mol; ΔE -11.9 ± 0.6 kcal/mol
- CC(=O)S(C)=O.O=NO: barrier 41.5 ± 0.7 kcal/mol; ΔE -23.8 ± 0.7 kcal/mol